Lowest calculated barriers found (gas phase, electronic energies; reactants and products apart)

Start: COC(=O)C(N)(O)ON

| product | barrier (kcal/mol) | reaction energy (kcal/mol) |
|---|---|---|
| COC(=O)C(=O)ON.N | 38.1 ± 0.6 | 7.7 ± 0.6 |
| COC(=O)C(=N)O.NO | 46.2 ± 0.7 | 15.0 ± 0.6 |
| CO.NOC(N)=O.[C-]#[O+] | 48.6 ± 0.7 | 10.0 ± 0.7 |
| COC(=O)C(=N)ON.O | 64.1 ± 0.6 | 13.6 ± 0.6 |

---

Start: CC#C[C@H](N)[C@@](C)(F)S

| product | barrier (kcal/mol) | reaction energy (kcal/mol) |
|---|---|---|
| CC(F)=S.CC=C=CN | 44.8 ± 0.6 | 19.4 ± 0.7 |
| CC#CC(N)C(C)=S.F | 45.6 ± 0.6 | 13.2 ± 0.6 |
| CC1=C[C@H](N)[C@@](C)(F)S1 | 58.5 ± 0.6 | -32.0 ± 0.6 |
| C/C=C1/S[C@](C)(F)[C@H]1N | 64.9 ± 0.6 | -17.3 ± 0.6 |
| C=C(F)S.CC=C=CN | 65.4 ± 0.6 | 31.9 ± 0.7 |

---

Start: C/C(F)=C/CO.C[C@H]1O[C@@H]1OBr

| product | barrier (kcal/mol) | reaction energy (kcal/mol) |
|---|---|---|
| C[C@H]1O[C@@H]1O[C@@](C)(F)[C@H](Br)CO | 31.5 ± 2.2 | -57.0 ± 0.8 |
| C/C(F)=C(/CO)[C@H](C)[C@H](O)OBr | 48.5 ± 0.8 | -37.6 ± 0.8 |

---

Start: C#CN(C)PN.C/N=C(/P)CN

| product | barrier (kcal/mol) | reaction energy (kcal/mol) |
|---|---|---|
| C=C(N(C)PN)N(C)/C(P)=C\N | 38.5 ± 0.9 | -45.9 ± 0.8 |
| CN([C][C@H]1N(C)[C@@]1(P)CN)PN | 43.2 ± 0.8 | 7.3 ± 0.8 |